[1,3] hydrogen shift: 25 computed examples (electronic energies, gas phase; closed-shell steps only; from a machine-learned potential)

(barrier, reaction energy; eV)
C=CNC(C)Cl>>C/C=N/C(C)Cl  2.84 ± 0.02  -0.24 ± 0.02
NC(S)(S)O[SiH2]O>>[NH3+]C([S-])(S)O[SiH2]O  1.30 ± 0.02  0.45 ± 0.02
CCC#CCC=N>>CCC#C/C=C/N  2.75 ± 0.02  -0.07 ± 0.02
CC(C)(C)[N+]#CCC=N>>CC(C)(C)[N+]#C/C=C\N  1.88 ± 0.03  -0.74 ± 0.03
C=C/N=C(/C)Cl>>C=CNC(=C)Cl  3.06 ± 0.02  0.44 ± 0.02
CC1=C(C)C(O)=C(N)NC1>>CC1=C(C)C(O)=C([NH3+])[N-]C1  2.53 ± 0.03  1.91 ± 0.03
C=CC(N)C(=O)SCO>>C=C/C(N)=C(\O)SCO  3.08 ± 0.03  0.54 ± 0.03
C=C(N)N(C)N=C=CBNC>>C=C([NH-])[NH+](C)N=C=CBNC  2.36 ± 0.03  1.92 ± 0.03
C=C(N)C1=NCOC1>>CC(=N)C1=NCOC1  2.97 ± 0.02  -0.08 ± 0.02
S=CC[C@H]1C[C@@H]1Cl>>S/C=C\[C@H]1C[C@@H]1Cl  2.79 ± 0.02  -0.05 ± 0.02
C/C=C/NC(F)C(C)(O)O>>CC/C=N/C(F)C(C)(O)O  3.08 ± 0.03  -0.01 ± 0.03
CCP1C(Cl)[NH+]1[BH2-]/C(C)=C(/C)S>>CCP1C(Cl)[NH+]1[BH2-]C(C)C(C)=S  2.39 ± 0.04  -0.35 ± 0.04
C=CNC(=O)B(C)CC>>C/C=N/C(=O)B(C)CC  3.23 ± 0.03  0.19 ± 0.03
C=C(CCC)C(C)C(C)=S>>C=C(CCC)/C(C)=C(\C)S  2.72 ± 0.03  0.06 ± 0.03
C=C(N)C(NC)NNP>>C=C(N)C(NC)[NH2+]N[PH-]  1.90 ± 0.03  1.66 ± 0.03
CC[Si@H](C=O)N(C)[C@H](C)OC>>CC/[Si](=C\O)N(C)C(C)OC  2.73 ± 0.03  1.18 ± 0.03
O=CCC(C=O)N=O>>O=CC/C(C=O)=N/O  2.29 ± 0.02  -0.72 ± 0.02
CC(S)C(=N)S>>CC(S)C(N)=S  1.21 ± 0.02  -0.48 ± 0.02
C/C(N)=C(/C)PCO>>C/C(=P\CO)C(C)N  2.54 ± 0.02  0.36 ± 0.02
CC1=C(O)C=CCC1C>>C[C@H]1CC=CC(=O)[C@@H]1C  2.69 ± 0.02  -0.51 ± 0.02
C[BH2-][OH+]C(=O)CC1CCC1>>C[BH2-][OH+]/C(O)=C\C1CCC1  3.38 ± 0.03  0.91 ± 0.03
C[C@H]1[BH2-][NH2+]C2=NCCO[C@@H]21>>C[C@H]1[BH2-][NH+]=C2NCCO[C@@H]21  2.19 ± 0.03  -0.46 ± 0.03
[SiH3]C1CC(=C=S)NN1>>[SiH3]C1CC(C=S)=NN1  2.31 ± 0.09  -1.10 ± 0.02
CCC(CF)C(=O)NC>>CC/C(CF)=C(\[O-])[NH2+]C  3.42 ± 0.03  1.79 ± 0.03
C=C(F)NCC>>CC/N=C(/C)F  2.63 ± 0.02  -0.47 ± 0.02